Computed reactions, easiest found (gas phase, electronic energies; products apart; closed-shell steps only)

product, reaction energy, barrier (eV)

From C[C@]1(F)N=CC[C@@H]1F
CC1=N[C@@H](F)C[C@@H]1F	0.01 ± 0.02	2.45 ± 0.02
CC1=NC=CC1F.F	0.84 ± 0.02	2.54 ± 0.02
C=C1N=CCC1F.F	0.74 ± 0.02	2.58 ± 0.02
CC1(F)C=CC=N1.F	0.64 ± 0.02	2.72 ± 0.02
CC1=C(F)CC=N1.F	0.73 ± 0.02	2.85 ± 0.02
C.FC1=NC=CC1F	1.29 ± 0.02	3.56 ± 0.03

* * *

From C=C=C1C2C=C(S)N12
C=C=C1C=CC(S)=N1	-3.14 ± 0.02	0.73 ± 0.10
C=CC1=NC1C=C=S	-1.71 ± 0.02	1.13 ± 0.03

* * *

From COCC#CC(C)C(C)C
C=C=CC(C)C(C)C.C=O	0.44 ± 0.02	2.15 ± 0.02
C=CC.CC=C=CCOC	1.09 ± 0.02	2.64 ± 0.02
C=C=C(OC)C(C)C(C)C	-0.13 ± 0.02	3.30 ± 0.02
COC/C=C1/CC1C(C)C	0.26 ± 0.02	4.53 ± 0.02
C#CCOC.CC=C(C)C	1.13 ± 0.02	4.63 ± 0.02

* * *

From C[C@H]1N[C@H](C)[C@@](C)(O)N1
CC(=O)[C@@H](C)N[C@H](C)N	0.13 ± 0.03	1.79 ± 0.03
CC1=N[C@@H](C)N[C@@H]1C.O	0.29 ± 0.03	2.14 ± 0.03
C/C=N\[C@](C)(O)[C@@H](C)N	0.39 ± 0.03	2.70 ± 0.03
C/C=N/[C@H](C)[C@](C)(N)O	0.19 ± 0.03	2.79 ± 0.03
C=CN[C@H](C)[C@](C)(N)O	0.44 ± 0.03	2.81 ± 0.03
C=C[C@@](C)(O)N[C@@H](C)N	0.59 ± 0.03	3.17 ± 0.03
CCNC(C)NC(C)=O	-0.30 ± 0.03	3.48 ± 0.03

* * *

From [BH3-][N+]#CCCO
BN=C1CCO1.[H][H]	1.03 ± 0.02	2.02 ± 0.02
BN=C=CCO.[H][H]	0.95 ± 0.02	2.20 ± 0.02
OCCC1=[NH+][BH2-]1	0.46 ± 0.02	2.34 ± 0.02
O.[BH3-][N+]#CC=C	0.56 ± 0.02	2.61 ± 0.02
[BH3-]/[NH+]=C1\CCO1	0.11 ± 0.02	3.48 ± 0.02

* * *

From CCC[C@H]1NC[C@@H]1O
CCCC(C=O)NC	-0.43 ± 0.02	2.73 ± 0.09

* * *

From CSC1(C)C=CCOC1=O
C=S.CC1=CCCOC1=O	0.98 ± 0.03	1.80 ± 0.03
C=C/C=C(/C)SC.O=C=O	-0.11 ± 0.03	2.04 ± 0.03
C=S.CC1=C(O)OCC=C1	1.97 ± 0.03	2.23 ± 0.03
CSC(C)(C=O)/C=C\C=O	0.95 ± 0.03	3.28 ± 0.03
CS[C@]1(C)[C@H]2C=CO[C@]21O	1.39 ± 0.03	3.78 ± 0.03

* * *

From O=C1CCC1(S)CO
C=O.OC1=C(S)CC1	1.43 ± 0.03	1.96 ± 0.02
O[C@]12CC[C@@]1(S)CO2	0.70 ± 0.02	2.47 ± 0.02
CCC1(CO)SC1=O	-0.06 ± 0.02	2.67 ± 0.02
O=CCC/C(S)=C/O	-0.12 ± 0.02	2.83 ± 0.03
CCC(=O)C(=S)CO	-0.16 ± 0.02	3.05 ± 0.03
O=CCC/C(S)=C\O	-0.18 ± 0.02	3.09 ± 0.03
CO.O=C1CCC1=S	1.26 ± 0.03	3.28 ± 0.09
OCC1(S)CC=C1O	0.66 ± 0.02	3.62 ± 0.02